Lowest calculated barriers found (gas phase, electronic energies; reactants and products apart; ±0.5 kcal/mol)

product, reaction energy, barrier (kcal/mol)

**C#CC(=O)OC.F**
COC(O)=C=CF	+11	33  (addition)
C#CC(O)(F)OC	+4	36  (addition)
C#CC(=O)F.CO	+12	42
COC(=O)/C=C/F	-32	51  (addition)
C=C(F)C(=O)OC	-29	52  (addition)

---

**C#CO.F**
C=C=O.F	-34	22
C=C(O)F	-40	39  (addition)
O/C=C/F	-29	52  (addition)